Computed reactions and their energies (gas phase, electronic energies; products apart; ±0.03 eV)

CC#C/N=C1\CCN1O

| product | reaction energy (eV) |
|---|---|
| C=C.CC#CN=C=NO | 1.37 |
| C=C=C=NC1CCN1O | 0.68 |


COC1=C[C@@H](F)[C@]1(C)O

| product | reaction energy (eV) |
|---|---|
| COC(/C=C/F)=C(/C)O | -0.19 |
| CO[C@@]12C[C@@H](F)[C@]1(C)O2 | 0.55 |
| C=C1C(OC)=CC1F.O | 0.73 |
| COC1=CC(F)=C1C.O | 2.23 |